Partners for C#CCC(=C)C: lowest computed barriers found (gas phase, electronic energies; relative to separate molecules; closed-shell steps only; from a machine-learned potential, ±0.5 kcal/mol)

- dimethylborane → C#CCC(C)(C)B(C)C (barrier 5 kcal/mol, reaction energy -31 kcal/mol)
- 2-methoxybutadiene → C#CCC1(C)CCC=C(OC)C1 (barrier 27 kcal/mol, reaction energy -44 kcal/mol)
- formic acid → C#CCC(C)(C)OC=O (barrier 30 kcal/mol, reaction energy -17 kcal/mol)
- hydrogen sulfide → C=C1CC1(C)CS (barrier 47 kcal/mol, reaction energy -16 kcal/mol)
- ammonia → C#CCC(C)(C)N (barrier 54 kcal/mol, reaction energy -18 kcal/mol)
- trimethylamine → C#CCC(C)(C)CN(C)C (barrier 78 kcal/mol, reaction energy -24 kcal/mol)